Lowest calculated barriers found (gas phase, no zero-point energy; products apart; ±3 kJ/mol)

Start: N#CC(O)(Br)C[N+](=O)[O-]

| product | barrier (kJ/mol) | reaction energy (kJ/mol) | kind |
|---|---|---|---|
| N#CC(=O)C[N+]([O-])(O)Br | 150 | 144 |  |
| Br.N#CC(=O)C[N+](=O)[O-] | 169 | 58 | loss of hydrogen bromide |
| Br.N#CC1(O)C=[N+]([O-])O1 | 249 | 155 | loss of hydrogen bromide |
| N#CC(O)(Br)CON=O | 281 | 5 | [1,2] shift of a group |
| N#CC(O)(Br)/C=[N+](/[O-])O | 282 | 69 | [1,3] hydrogen shift |